Ring opening, calculated barrier and reaction energy (gas phase, electronic energies)

(barrier, reaction energy; kcal/mol)
CC1(S)C(N)=C1O → C/C(S)=C(/O)[C]N: 16.3 ± 0.5, -9.4 ± 0.5
SN1OCC1C1=CN1 → [O-]CC(N=[SH+])C1=CN1: 22.9 ± 2.1, +20.2 ± 2.1
C=C(C)C1NC=C1N → C=C(C)/C=C(\N)C=N: 29.6 ± 0.6, -27.6 ± 0.6
C#CN1CC1N → C#C[N-]CC=[NH2+]: 32.5 ± 2.0, +21.5 ± 0.4
C=C(C)C1(CC)NCS1 → C=[NH+]C([S-])(CC)C(=C)C: 35.4 ± 0.6, +20.2 ± 0.7
C=C(C)CN1NN1 → C=C(C)C/N=[NH+]\[NH-]: 36.0 ± 0.5, -24.6 ± 0.5
O=C(F)SC1=CC=C=N1 → N#C/C=C\[C]SC(=O)F: 7.0 ± 2.1, -16.5 ± 2.1
C=CN1C=C2C=C2C1=S → C=C/N=C/C1=CC1=C=S: 31.9 ± 0.7, +5.8 ± 0.7
CC1(F)SN1OC[SiH3] → C/C(F)=[N+](\[S-])OC[SiH3]: 31.7 ± 0.6, +3.4 ± 0.6
C=C(C)C1(CC)NCS1 → C=C(C)/C(CC)=[NH+]/C[S-]: 26.1 ± 0.6, +11.0 ± 0.7
CC1(C)[SiH2]C1=C=O → CC(C)=C([SiH2-])C#[O+]: 37.0 ± 2.1, +23.4 ± 0.5
C=C(C)O[C@@]1(C)C=N[C@H]1C → C=C(C)O/C(C)=C\N=C\C: 42.8 ± 0.7, -8.5 ± 0.7